Computed reactions, easiest found (electronic energies, gas phase; reactants and products apart; ±2 kJ/mol)

Start: CS.N=CS

| product | barrier (kJ/mol) | reaction energy (kJ/mol) | kind |
|---|---|---|---|
| CSC(N)S | 122 | -69 | addition |
| C#N.CS.S | 164 | 31 | loss of hydrogen sulfide |
| CS.NC=S | 171 | -46 | hydrogen shift, carried by another molecule |
| CSC=N.S | 208 | -21 |  |

Start: CO.CP(C)C=N

| product | barrier (kJ/mol) | reaction energy (kJ/mol) | kind |
|---|---|---|---|
| COC(N)P(C)C | 169 | -64 | addition |
| C=N.COP(C)C | 302 | -29 |  |
| C.COP(C)C=N | 304 | -44 |  |

Start: C=CCC=N.CO

| product | barrier (kJ/mol) | reaction energy (kJ/mol) | kind |
|---|---|---|---|
| COC(C)CC=N | 214 | -82 | addition |
| COCCCC=N | 230 | -70 | addition |
| C=CC/C=N/C.O | 337 | -44 |  |